Calculated relative energies of isomers, kcal/mol (electronic energies, gas phase; best shapes found; machine-learned potential, ±0.7 kcal/mol)

isomer,energy
C[C@H]1S[C@@H]2C/C(=C\N)[C@H]1C2,0.0
C[C@H]1S[C@@H](N)C2=CCC[C@H]21,1.7
C[C@H]1S[C@H]2CC[C@@H]1/C2=C/N,5.0
C[C@H]1S[C@@H]2C=C(CN)[C@H]1C2,7.7
C[C@@H](S)[C@@H]1CC=C/C1=C\N,11.7
C[C@@H](S)[C@@H]1C=CC=C1CN,18.0